Calculated reactions (gas phase, no zero-point energy; relative to separate molecules; closed-shell steps only)

{"reactant": "N#C/C=C\\C#N.[SiH4]", "reactions_kcal_mol": [{"product": "N#CCC=C=N[SiH3]", "barrier": 49.8, "error": 0.5, "type": "addition"}, {"product": "N#C/C=C\\C=N\\[SiH3]", "barrier": 50.5, "error": 0.5, "type": "addition"}, {"product": "N#CC([SiH3])C=C=N", "barrier": 59.9, "error": 0.5, "type": "addition"}]}

---

{"reactant": "N#C/C=C\\N.[SiH4]", "reactions_kcal_mol": [{"product": "N/C=C\\C=N\\[SiH3]", "barrier": 49.8, "error": 0.4, "type": "addition"}, {"product": "NCC=C=N[SiH3]", "barrier": 55.1, "error": 0.4, "type": "addition"}, {"product": "N=C=CC(N)[SiH3]", "barrier": 67.6, "error": 0.4, "type": "addition"}]}

---

{"reactant": "Cc1ccc(/C=C/C#N)cc1.[SiH4]", "reactions_kcal_mol": [{"product": "CC1=CC([SiH3])/C(=C\\CC#N)C=C1", "barrier": 42.3, "error": 0.8, "type": "addition"}, {"product": "Cc1ccc(CC=C=N[SiH3])cc1", "barrier": 48.7, "error": 0.8, "type": "addition"}, {"product": "Cc1ccc(/C=C/C=N/[SiH3])cc1", "barrier": 52.5, "error": 0.8, "type": "addition"}, {"product": "Cc1ccc(C([SiH3])C=C=N)cc1", "barrier": 58.4, "error": 0.8, "type": "addition"}, {"product": "CC1=CC/C(=C/C([SiH3])C#N)C=C1", "barrier": 64.7, "error": 0.8, "type": "addition"}]}

---

{"reactant": "CN(C)C.N#C/C=C/Cl", "reactions_kcal_mol": [{"product": "C#CC#N.C[NH+](C)C.[Cl-]", "barrier": 32.9, "error": 0.7, "type": "loss of chloride"}, {"product": "CN(C)CC(Cl)C=C=N", "barrier": 72.3, "error": 2.1, "type": "addition"}, {"product": "C/N=C(/C=C/Cl)N(C)C", "barrier": 74.5, "error": 0.6}, {"product": "CN(C)CC(Cl)CC#N", "barrier": 82.2, "error": 0.7, "type": "addition"}, {"product": "CN(C)CC(C#N)CCl", "barrier": 92.2, "error": 0.7, "type": "addition"}]}

---

{"reactant": "CN(C)C.CS(=O)(=O)/C=C/C#N", "reactions_kcal_mol": [{"product": "CN(C)CC(CC#N)S(C)(=O)=O", "barrier": 72.8, "error": 0.8, "type": "addition"}]}

---

{"reactant": "CN(C)C.N#C/C=C\\Br", "reactions_kcal_mol": [{"product": "C#CC#N.C[NH+](C)C.[Br-]", "barrier": 65.0, "error": 0.6, "type": "loss of bromide"}]}